Calculated reaction energies (gas phase, no zero-point energy; from a machine-learned potential, ±0.7 kcal/mol)

C=C1[C:1](=N)[N:2]1/C(F)=C/C>>C=C([C:1]#[NH+])[N-:2]/C(F)=C/C
broken C1-N2
ΔE = 13.8 kcal/mol

C=C1C/C(=[N:4]\S)[O:3][CH2:2]C1=[CH2:1]>>C=C1CC(=[O:3])[N:4](S)[CH2:1]C1=[CH2:2]
broken C2-O3; formed C1-N4
ΔE = -17.4 kcal/mol